Lowest calculated barriers found (gas phase, no zero-point energy; reactants and products apart; ±0.7 kcal/mol)

Start: C#N.CC(=O)CCC(=O)O
* CC(=O)CCC(=O)OC=N, energy change -3.4 kcal/mol; barrier 26.5 kcal/mol
* C/C(=C/CC(=O)O)OC=N, energy change 4.2 kcal/mol; barrier 41.2 kcal/mol
* C=C(CCC(=O)O)OC=N, energy change 6.3 kcal/mol; barrier 41.3 kcal/mol
* [C-]#[N+]C(C)(O)CCC(=O)O, energy change 4.9 kcal/mol; barrier 46.5 kcal/mol
* C=NO/C(C)=C/CC(=O)O, energy change 41.8 kcal/mol; barrier 66.9 kcal/mol
* C=NOC(=O)CCC(C)=O, energy change 32.9 kcal/mol; barrier 68.1 kcal/mol

---

Start: C=C(C)CC(=O)O.F
* C=C(C)CC(=O)F.O, energy change 5.7 kcal/mol; barrier 37.8 kcal/mol
* CC(C)(F)CC(=O)O, energy change -18.2 kcal/mol; barrier 41.3 kcal/mol
* CC(CF)CC(=O)O, energy change -12.3 kcal/mol; barrier 50.8 kcal/mol